Addition: 10 computed examples (gas phase, electronic energies; relative to separate molecules; closed-shell steps only; from a machine-learned potential)

(reaction energy, barrier; kcal/mol)
C#CCC(=O)O.O=CO → O=C(O)C=C=CC(O)O: -4.4 ± 0.4, 36.4 ± 0.4
C#CC=C.NO → C=C=CCNO: -20.1 ± 0.4, 37.0 ± 0.4
Br.C#CNC(C)=O → CC(=O)N/C=C/Br: -36.5 ± 0.5, 44.0 ± 0.5
C#CNC(C)=O.O=CO → C#CNC(=C)OC(O)O: +24.9 ± 0.6, 44.5 ± 0.6
C#CB(O)O.CC(=O)O → C=C(O)OC(=C)B(O)O: +4.0 ± 0.7, 46.2 ± 0.6
C#CC.F → C=C(C)F: -27.4 ± 0.3, 47.4 ± 0.3
C#CC(C)C.c1ccncc1 → CC(C)=C=CC1C=CC=NC1: +6.3 ± 0.8, 47.7 ± 0.8
C#CCN.c1c[nH]cn1 → C=C(CN)C1C=NC=N1: -21.4 ± 0.6, 48.1 ± 0.6
C#CB(O)O.P → OB(O)/C=C/P: -29.6 ± 0.4, 52.5 ± 0.4
C#CC(C)=O.CNC → CNCC=C=C(C)O: -16.5 ± 0.6, 67.8 ± 0.6